[1,3] hydrogen shift, calculated barrier and reaction energy (gas phase, electronic energies; closed-shell steps only; from a machine-learned potential)

(barrier, reaction energy; kJ/mol)
CC(C)(O)CCC=O | CC(C)(O)C/C=C\O | 315 ± 2 | 23 ± 1
C/C=N/CC(=O)O | C=CNCC(=O)O | 293 ± 2 | 14 ± 2
NC1CC=C=C(O)O1 | NC1CC=CC(=O)O1 | 78 ± 2 | -242 ± 2
CC(PCC(N)(N)O)=C(N)N | C/C(PCC(N)(N)O)=C(\[NH-])[NH3+] | 229 ± 3 | 169 ± 3
CCC(=O)NCC#N | CC/C(O)=N\CC#N | 192 ± 2 | 49 ± 2
C=C1C[SiH](/C=N/C)CO1 | C=C1C/[Si](=C/NC)CO1 | 213 ± 3 | 98 ± 3
CCC(O)C(=O)Cl | CC/C(O)=C(\O)Cl | 335 ± 2 | 69 ± 2
O=NC1CNC(=C=S)O1 | O=NC1CN=C(C=S)O1 | 202 ± 9 | -106 ± 3
N/N=C/CSC(=O)Br | NN/C=C\SC(=O)Br | 263 ± 2 | 36 ± 2
COCC(=N)C1CS1 | COC/C(N)=C1\CS1 | 288 ± 2 | 41 ± 2
CC1=C(O)OCC1(C)CN | C[C@@H]1C(=O)OC[C@]1(C)CN | 259 ± 3 | -94 ± 3